Calculated reactions, lowest barriers found (gas phase, no zero-point energy; reactants and products apart; from a machine-learned potential)

**C[C@H]1C[C@](N)(F)N=C1CN**

| product | barrier (kJ/mol) | reaction energy (kJ/mol) |
|---|---|---|
| CC1CC(=N)N=C1CN.F | 155 ± 3 | 53 ± 3 |
| CC(CC(=N)F)C(=N)CN | 268 ± 3 | 46 ± 3 |
| CC1CC(F)=N/C1=C\N.N | 291 ± 3 | 72 ± 3 |
| C[C@H]1C[C@](N)(F)N/C1=C/N | 306 ± 3 | 27 ± 3 |
| CC(C)/C(CN)=N\C(=N)F | 421 ± 3 | 72 ± 3 |

**CCSCC1OCO1**

| product | barrier (kJ/mol) | reaction energy (kJ/mol) |
|---|---|---|
| C=O.CCSCC=O | 161 ± 2 | -3 ± 2 |
| C=C.SCC1OCO1 | 319 ± 2 | 108 ± 2 |

**CC1(N)C=CC1.SCC#CCl**

| product | barrier (kJ/mol) | reaction energy (kJ/mol) |
|---|---|---|
| C[C@@]1(N)C[C@H](C(Cl)=C=CS)C1 | 107 ± 3 | -174 ± 3 |
| C[C@]1(N)C=C[C@H]1/C(Cl)=C/CS | 133 ± 3 | -211 ± 3 |
| C[C@]1(N)C=C[C@H]1/C(=C/Cl)CS | 139 ± 3 | -210 ± 3 |

**CCOCC(=O)/C=C(\C)O**

| product | barrier (kJ/mol) | reaction energy (kJ/mol) |
|---|---|---|
| CCOCC(=O)CC(C)=O | 223 ± 2 | -23 ± 2 |
| CCOCC(O)=C=C(C)O | 283 ± 2 | 120 ± 2 |
| C[C@H]1OC/C(=C/[C@@H](C)O)O1 | 316 ± 2 | 4 ± 2 |
| C.CCOCC(=O)C=C=O | 360 ± 2 | 49 ± 2 |
| C=C(O)C=C=O.CCOC | 367 ± 2 | 133 ± 2 |
| C=C=CC(=O)COCC.O | 372 ± 2 | 140 ± 2 |